Loss of acetaldehyde, calculated (gas phase, no zero-point energy; products apart; closed-shell steps only; from a machine-learned potential)

(barrier, reaction energy; kcal/mol)
CC[C@](C)(ON)[C@@H](C)O>>CC=O.CCC(C)ON  86.8 ± 0.6  15.7 ± 0.6
C=COC(C)O/N=C(/C)F>>C=CO/N=C(/C)F.CC=O  50.0 ± 0.7  15.5 ± 0.7
C=CC[C@](C)(N=S)[C@@H](C)O>>C=CC/C(C)=N/S.CC=O  33.9 ± 2.1  -4.5 ± 2.1
C=CC(=C)N(C)C(C)O>>C=C/C(C)=N\C.CC=O  35.7 ± 0.6  9.1 ± 0.6
C=C(F)[C@H](O)O[C@H](C)O>>C=C(F)C(O)O.CC=O  47.9 ± 0.6  13.6 ± 0.6
C=COC(=C)Cl>>C#CCl.CC=O  67.6 ± 0.4  26.9 ± 0.4
CC(O)CC1=CCC(=N)CC1>>CC1=CCC(=N)CC1.CC=O  88.6 ± 0.8  14.4 ± 0.8
C=COC(C)O/N=C(/C)F>>C/C(F)=N/CC=O.CC=O  64.5 ± 2.1  -29.0 ± 0.7
C=CO[C@H](C)[C@@H](C)CC>>C/C=C(\C)CC.CC=O  48.0 ± 0.4  6.1 ± 0.4
C=COC(N)(O)CC>>CC=O.CCC(N)=O  23.2 ± 0.6  -12.4 ± 0.6
C=CO[C@H](C)[C@@H](C)CC>>C=CC(C)CC.CC=O  47.9 ± 0.4  8.4 ± 0.4
C=CC(=C)N(C)C(C)O>>C=CC(=C)NC.CC=O  44.4 ± 0.6  10.6 ± 0.6